[1,5] shift of a group: 12 computed examples (electronic energies, gas phase; closed-shell steps only)

(reaction energy, barrier; kJ/mol)
C=C/C(F)=C1\C(=C)C1N>>C=C1CC=C(F)/C1=C\N  -209 ± 3  122 ± 3
C=C(C)C1=C(C(O)Cl)C1>>C/C(CCl)=C1\C\C1=C\O  -13 ± 3  156 ± 3
CCC1=C=C(C)CC(Cl)=C=N1>>CC/C(=N/C#CCl)C1=C(C)C1  55 ± 3  193 ± 4
C/C=C1\OC(S)N=C1C>>Cc1ncoc1C(C)S  -46 ± 3  211 ± 3
CC#C/N=C(/C)OCCO>>CC(=O)N=C=C(C)CCO  -113 ± 3  226 ± 3
S=NC#CC1CC1>>C1=C=NSCCC=1  -63 ± 9  233 ± 9
C=C1C(O)=CC(F)N1O>>Oc1ccn(O)c1CF  -11 ± 3  258 ± 3
CC(=O)/N=C(/F)N(C)C>>C/N=C(F)/N=C(/C)OC  70 ± 3  291 ± 3
NC1=CSC/C1=C\Cl>>N/C(C=S)=C1/CC1Cl  137 ± 2  291 ± 2
CC(C)/C(F)=C\C=O>>C/C=C(F)/C=C\OC  89 ± 2  312 ± 3
C=C(CC)C(F)=C=CC>>C#CC(F)=C(CC)CC  6 ± 3  345 ± 3
O=C([SiH3])/N=C1\NCCC12CC2>>N=C1N=C([SiH3])OCCC12CC2  94 ± 3  378 ± 3